Addition, calculated (electronic energies, gas phase; relative to separate molecules; closed-shell steps only; machine-learned potential, ±0.8 kcal/mol)

(barrier, reaction energy; kcal/mol)
CC(C)(N)NBr.NCC(F)=S>>CC(C)(NBr)[NH2+]C(F)([S-])CN  9  0
CC1=CC=NS1.S=NN1OC2=C1CC2>>C=C1SN=C[C@@H]1[C@]12CC[C@H]1N(N=S)O2  10  -56
C=C(P)/C=C/S.FC1=CC(Cl)O1>>C=C(P)[C@@H](C=S)[C@@]1(F)C[C@H](Cl)O1  20  -35
CN=C1CPC1.ClCCC1=CC1>>C=NC1([C@@H]2C[C@H]2CCCl)CPC1  22  -46
CC/C=C/CF.O=C1PC1F>>CCC[C@@H](CF)OC1=P[C@H]1F  24  -20
C/C(F)=C(/C)S.NOC1=CCP1>>CC(=S)[C@@](C)(F)[C@H]1CP[C@@H]1ON  25  -27
BNC(=C)C.CC1(Br)C=C1F>>C=C(C)NB[C@@]1(F)C[C@@]1(C)Br  26  -61
N=C(CN)CF.SCS>>NCC(N)(CF)SCS  27  -18
C=C(P)/C=C/S.FC1=CC(Cl)O1>>F[C@@H]1O[C@@H](Cl)[C@H]1CC(=P)/C=C/S  30  -40
C=CC(O)SC.Cc1c[nH]sc1=O>>CS/C(O)=C\C[C@@H]1NSC(=O)[C@H]1C  37  -17
N=C(CN)CF.SCS>>NCC(N)(CF)[SH+][CH-]S  38  +30
C#C/C(C)=C/Cl.C/N=N/CS>>C#CC(=C)C(Cl)N(CS)NC  40  -11
C=CC(O)SC.Cc1c[nH]sc1=O>>CS/C(O)=C\CC1(O)SNC=C1C  45  -1
CC1(SN)ON2ON21.N#C[C@@H]1O[C@@H]1F>>C[C@]1(SNC(=N)[C@@H]2O[C@@H]2F)ON2ON21  57  -17
C=CSSC=C.CC(Br)OC=N>>C=CSSCC/N=C\OC(C)Br  58  -16